Calculated reaction path (gas phase, no zero-point energy; from a machine-learned potential, ±0.6 kcal/mol)

C=C(Cl)/C(OC)=C(/C)F → COC1=C(Cl)CC1(C)F (ring closure (ring of 4))

Start (Å)
C 2.023 1.928 -0.410
C 0.737 1.625 -0.243
Cl -0.428 2.905 -0.055
C 0.171 0.268 -0.215
O -0.992 0.074 -0.920
C -2.165 0.015 -0.112
C 0.756 -0.778 0.383
C 0.311 -2.191 0.363
F 1.895 -0.594 1.078
H 2.744 1.139 -0.551
H 2.357 2.953 -0.404
H -3.002 -0.080 -0.799
H -2.277 0.923 0.478
H -2.138 -0.850 0.552
H 1.129 -2.820 0.014
H -0.535 -2.309 -0.307
H 0.037 -2.524 1.364

Saddle point (Å), 42 kcal/mol above the start
C 1.850 1.378 -0.621
C 0.487 1.723 -0.502
Cl -0.142 3.321 -0.634
C -0.212 0.586 -0.201
O -1.478 0.281 -0.575
C -2.275 -0.289 0.462
C 0.751 -0.331 0.320
C 0.759 -1.791 0.024
F 1.281 -0.094 1.556
H 2.137 0.647 -1.361
H 2.633 2.038 -0.262
H -3.237 -0.521 0.016
H -2.405 0.425 1.274
H -1.827 -1.204 0.851
H 1.786 -2.149 -0.038
H 0.252 -1.987 -0.918
H 0.266 -2.349 0.824

Product (Å), -2 kcal/mol from the start
C 1.594 1.027 -0.444
C 0.246 1.637 -0.738
Cl -0.176 3.050 -1.587
C -0.462 0.644 -0.183
O -1.768 0.373 -0.099
C -2.137 -0.340 1.084
C 0.777 -0.159 0.146
C 0.942 -1.498 -0.524
F 0.989 -0.323 1.514
H 2.200 0.769 -1.311
H 2.191 1.548 0.301
H -3.181 -0.603 0.965
H -2.007 0.293 1.961
H -1.539 -1.242 1.200
H 1.926 -1.904 -0.295
H 0.843 -1.386 -1.602
H 0.185 -2.198 -0.175

Bond lengths, start to saddle to product (Å; atoms in order): C1–C7 3.09, 2.24, 1.56